Easiest reactions found, calculated (gas phase, no zero-point energy; relative to separate molecules; products apart, ions in contact; closed-shell steps only; from a machine-learned potential)

CCOC/C(CC)=N\O
1. C=C(CC)NO.CC=O; barrier 63 ± 1 kcal/mol, ΔE = 17 ± 1 kcal/mol  (loss of acetaldehyde)
2. C/C=C(\COCC)NO; barrier 70 ± 1 kcal/mol, ΔE = 14 ± 1 kcal/mol  ([1,3] hydrogen shift)
3. C=C.CC/C(CO)=N/O; barrier 72 ± 1 kcal/mol, ΔE = 18 ± 1 kcal/mol  (loss of ethylene)

C/C=C(\N)CCl.C=C(C)SON
1. CC(C(=N)CCl)C(C)(C)SON; barrier 35 ± 1 kcal/mol, ΔE = -22 ± 1 kcal/mol  (addition)

C=C=C1NC=NOC1Cl
1. C#CC1=CON=CN1.Cl; barrier 45 ± 1 kcal/mol, ΔE = 22 ± 1 kcal/mol  (loss of hydrogen chloride)
2. C=C=C(NC=N)C(=O)Cl; barrier 60 ± 2 kcal/mol, ΔE = -40 ± 1 kcal/mol
3. C=CC1=NC=NOC1Cl; barrier 63 ± 1 kcal/mol, ΔE = -17 ± 1 kcal/mol  ([1,3] hydrogen shift)
4. C=C=C1N[C]NOC1Cl; barrier 65 ± 1 kcal/mol, ΔE = 25 ± 1 kcal/mol  ([1,2] hydrogen shift)
5. C=C1/C(=C\Cl)NC1N=O; barrier 71 ± 1 kcal/mol, ΔE = 20 ± 1 kcal/mol  ([3,3] sigmatropic shift)
6. C=C=C1C(Cl)ON2CN12; barrier 77 ± 1 kcal/mol, ΔE = 45 ± 1 kcal/mol
7. C=C=C=CCl.N=CN=O; barrier 79 ± 1 kcal/mol, ΔE = 60 ± 2 kcal/mol  (retro-[4+2] cycloaddition)

CC(C)(C)C(O)/C=C\S(C)(=O)=O
1. CC(C)(C)C(=O)CCS(C)(=O)=O; barrier 57 ± 1 kcal/mol, ΔE = -18 ± 1 kcal/mol

C=CN1CC(C)(Cl)C1=C
1. C=CN1CC(C)=C1CCl; barrier 58 ± 2 kcal/mol, ΔE = 9 ± 1 kcal/mol  ([1,3] shift of a group)
2. C#CC(C)(Cl)C/N=C/C; barrier 59 ± 1 kcal/mol, ΔE = 9 ± 1 kcal/mol
3. C#C.CC1=NCC1(C)Cl; barrier 72 ± 1 kcal/mol, ΔE = 35 ± 1 kcal/mol  (loss of acetylene)
4. C#CN(C=C)CC(C)Cl; barrier 111 ± 1 kcal/mol, ΔE = 19 ± 1 kcal/mol

C=CC(NC(C)=O)SC#N
1. CC(=O)N/C=C/CN=C=S; barrier 19 ± 1 kcal/mol, ΔE = -6 ± 1 kcal/mol  ([3,3] sigmatropic shift)
2. C=C/C=[NH+]/C(C)=O.N#C[S-]; barrier 31 ± 1 kcal/mol, ΔE = 20 ± 1 kcal/mol  (dissociation)
3. C=CC(/N=C(\C)O)SC#N; barrier 48 ± 1 kcal/mol, ΔE = 13 ± 1 kcal/mol  ([1,3] hydrogen shift)
4. CC(=O)N[C@H]1C[C@@H]1N=C=S; barrier 51 ± 1 kcal/mol, ΔE = 5 ± 1 kcal/mol
5. CC(=N)OC/C=C/SC#N; barrier 56 ± 1 kcal/mol, ΔE = 17 ± 1 kcal/mol  ([3,3] sigmatropic shift)
6. CC1=NC(SC#N)CCO1; barrier 78 ± 1 kcal/mol, ΔE = 1 ± 1 kcal/mol

CC(=O)C/C=C/C(O)Oc1ccccc1
1. CC(=O)C/C=C/C=O.Oc1ccccc1; barrier 45 ± 1 kcal/mol, ΔE = 7 ± 1 kcal/mol
2. CC(=O)C[C@H]1[C@H]2C=C[C@@H]3C(=C2)O[C@@H](O)[C@H]13; barrier 61 ± 1 kcal/mol, ΔE = 36 ± 1 kcal/mol
3. C=CCC(C)=O.O=COc1ccccc1; barrier 85 ± 1 kcal/mol, ΔE = 6 ± 1 kcal/mol

C=CC(O)CC#N
1. C=C=N.C=CC=O; barrier 51 ± 1 kcal/mol, ΔE = 38 ± 1 kcal/mol
2. C=C/C=C/C#N.O; barrier 65 ± 1 kcal/mol, ΔE = 8 ± 1 kcal/mol  (loss of water)
3. CCC(=O)CC#N; barrier 72 ± 1 kcal/mol, ΔE = -15 ± 1 kcal/mol
4. C=C=CCC#N.O; barrier 82 ± 1 kcal/mol, ΔE = 25 ± 1 kcal/mol  (loss of water)
5. C=C.N#CCC=O; barrier 92 ± 1 kcal/mol, ΔE = 19 ± 1 kcal/mol  (loss of ethylene)
6. N=C1C=CC(O)C1; barrier 97 ± 1 kcal/mol, ΔE = -4 ± 1 kcal/mol